O=C(F)Cc1ccc(C(F)(F)F)cc1 with 6 partners: lowest calculated barriers found (gas phase, electronic energies; reactants and products apart; from a machine-learned potential)

ammonia: F.NC(=O)Cc1ccc(C(F)(F)F)cc1, barrier 22 ± 1 kcal/mol, ΔE -8 ± 1 kcal/mol
phosphaethene: CPO/C(F)=C/c1ccc(C(F)(F)F)cc1, barrier 28 ± 1 kcal/mol, ΔE -15 ± 1 kcal/mol
methyl azide: CN1N=N[C@H]2C=C(CC(=O)F)C=C[C@]21C(F)(F)F, barrier 32 ± 1 kcal/mol, ΔE 6 ± 1 kcal/mol
ozone: O=C(F)Cc1ccc(C(F)(F)F)cc1OOO, barrier 35 ± 2 kcal/mol, ΔE -45 ± 1 kcal/mol
hydrogen bromide: O=C(F)C[C@@]1(Br)C=C[C@@H](C(F)(F)F)C=C1, barrier 40 ± 1 kcal/mol, ΔE 14 ± 1 kcal/mol
hydrogen cyanide: O=C(F)CC1=C[C@H]2N=C[C@@H]1C=C2C(F)(F)F, barrier 44 ± 1 kcal/mol, ΔE 20 ± 1 kcal/mol